Computed reactions, easiest found (electronic energies, gas phase; reactants and products apart; closed-shell steps only; from a machine-learned potential)

reaction, barrier, reaction energy (kcal/mol)
CCCC#CC(=N)N >> C=C.C=C=CC(=N)N  58.6 ± 0.6  26.0 ± 0.6
CCCC#CC(=N)N >> CCCC1=C=C([NH-])[NH2+]1  63.8 ± 0.6  60.5 ± 0.6
CCCC#CC(=N)N >> CCC=C=C=C([NH-])[NH3+]  67.8 ± 0.6  55.8 ± 0.6
CCCC#CC(=N)N >> C#CCCC.N=C=N  85.0 ± 0.6  24.5 ± 0.6
CCCC#CC(=N)N >> C#CCCC.N#CN  93.2 ± 0.6  21.1 ± 0.6
CC=C=O.COO >> C/C=C(/O)OOC  32.9 ± 0.3  -16.0 ± 0.3
CC=C=O.COO >> CCC(=O)OOC  36.5 ± 0.3  -39.3 ± 0.3
CC=C=O.COO >> C/C=C(\OC)OO  57.7 ± 0.3  -10.9 ± 0.3
C/C(=C\Cl)P(C)O >> C/C(CCl)=[P+](\C)[O-]  49.5 ± 0.5  5.0 ± 0.5
COC(=O)CC(=C=O)C1CC1 >> COC(=O)CC1=CCCC1=O  49.4 ± 0.5  -36.6 ± 0.4
COC(=O)CC(=C=O)C1CC1 >> COC1=CC(C2CC2)C(=O)O1  55.0 ± 0.5  -2.4 ± 0.4
COC(=O)CC(=C=O)C1CC1 >> C=C(C)C(=C=O)CC(=O)OC  73.2 ± 2.1  -11.8 ± 0.5
COC(=O)CC(=C=O)C1CC1 >> CO/C(O)=C/C(=C=O)C1CC1  75.2 ± 0.5  24.4 ± 0.4
COC(=O)CC(=C=O)C1CC1 >> C=O.O=C=C(CC=O)C1CC1  80.7 ± 0.4  35.8 ± 0.5
COC(=O)CC(=C=O)C1CC1 >> C1=CC1.COC(=O)CC#CO  89.8 ± 0.4  82.9 ± 0.5
Cl.O=C=CCCCl >> O=C(Cl)CCCCl  15.2 ± 0.5  -29.9 ± 0.5
Cl.O=C=CCCCl >> O/C(Cl)=C/CCCl  35.6 ± 0.5  -9.9 ± 0.5
C[C@@H]1O[C@]1(C)[C@@H](F)C=O >> C/C(=C(\F)C=O)C(C)O  61.0 ± 0.6  -12.2 ± 0.6
C[C@@H]1O[C@]1(C)[C@@H](F)C=O >> CC(=O)[C@H](C)[C@@H](F)C=O  62.0 ± 2.1  -24.1 ± 0.6
C[C@@H]1O[C@]1(C)[C@@H](F)C=O >> C=C([C@H](C)O)[C@@H](F)C=O  63.3 ± 0.6  -7.4 ± 0.6
C[C@@H]1O[C@]1(C)[C@@H](F)C=O >> C=C[C@](C)(O)[C@@H](F)C=O  63.8 ± 0.6  -7.3 ± 0.6
C[C@@H]1O[C@]1(C)[C@@H](F)C=O >> C=C1OC1C.O/C=C/F  72.6 ± 0.7  45.5 ± 0.6
C[C@@H]1O[C@]1(C)[C@@H](F)C=O >> C[C@@H]1O[C@]1(C)/C(F)=C\O  75.1 ± 0.6  3.5 ± 0.6
CC(=C=O)[N+](=O)[O-] >> CC1=[N+]([O-])OC1=O  8.3 ± 0.5  -0.7 ± 0.5
CC(=C=O)[N+](=O)[O-] >> C=C=C=O.O=NO  62.7 ± 0.6  33.1 ± 0.5
CC(=C=O)[N+](=O)[O-] >> CC(=C=O)ON=O  78.3 ± 0.6  8.5 ± 0.5
CC(F)=C=O.CO >> CO/C(O)=C(/C)F  20.2 ± 0.5  -24.3 ± 0.5
CC(F)=C=O.CO >> COC(=O)C(C)F  29.1 ± 0.5  -53.5 ± 0.5
CC(F)=C=O.CO >> CC(C)(F)C(=O)O  41.0 ± 2.1  -68.4 ± 0.5
CC(F)=C=O.CO >> CC(F)(C=O)CO  43.1 ± 0.5  -42.2 ± 0.5